[1,5] shift of a group: 12 computed examples (gas phase, no zero-point energy; closed-shell steps only; machine-learned potential)

barrier in eV
C=C/C(=N\C(=O)Cl)OC(C)C | CC(C)O/C(=C/CCl)N=C=O | 1.10 ± 0.03
ClC1=CC(Cl)C(Cl)=N1 | ClC1=NC(Cl)(Cl)C=C1 | 1.19 ± 0.02
N=C(N=O)N=C1SS1 | O=Nc1nc(=S)s[nH]1 | 1.22 ± 0.02
N=C=NC1=C(O)C1N | N=C(N)/N=C1C=C\1O | 1.76 ± 0.03
C=N/C(=C/SN)ON | NC/N=C(\C=S)ON | 1.89 ± 0.03
CC(N)C=C=C=C=O | C/C=C/C#CC(N)=O | 1.94 ± 0.03
C=C/C(OC(C)=O)=[O+]/C | C=CC(=O)O/C(C)=[O+]\C | 1.97 ± 0.02
C=C/C(=C\OCO)C(C)C | CC(C)/C(C=O)=C/CCO | 2.15 ± 0.02
C=C(C)C1=CC1(C)OC | COC/C(C)=C1C=C/1C | 2.87 ± 0.02
CC1(N)CNC=N1 | CC1([N-]C=N)C[NH2+]1 | 2.95 ± 0.02
C=C1/C(=N/C(=O)CC)P1C | C=C1P=C1/N=C(/CC)OC | 3.01 ± 0.03
C=C(O)C(=C=C(C)Cl)C(C)C | CC/C(O)=C(\C#CCl)C(C)C | 3.80 ± 0.03